Lowest calculated barriers found (gas phase, no zero-point energy; ±0.7 kcal/mol)

CC1=NCB[C@@]2(N)CO[C@@H]12
  CC1=NC[BH-]2COC1C2=[NH2+]   ΔE -8.9 kcal/mol, activation energy 6.4 kcal/mol  ([1,2] shift of a group)
  CC1=NC[BH-]2C(=[NH2+])COC21   ΔE -12.9 kcal/mol, activation energy 9.0 kcal/mol  ([1,2] shift of a group)
  CC1=N/CBOC\C(N)=C\1   ΔE -27.0 kcal/mol, activation energy 33.1 kcal/mol
  C=C(N)C1OBCN=C1C   ΔE -51.4 kcal/mol, activation energy 35.8 kcal/mol
  CC1=CC(N)(CO)BC=N1   ΔE -8.8 kcal/mol, activation energy 41.1 kcal/mol